Calculated reaction energies (gas phase, no zero-point energy; products apart; closed-shell steps only; machine-learned potential, ±0.6 kcal/mol)

reaction, reaction energy (kcal/mol)
C=C(OC=C(C)C)OCC>>C=C.CC(=O)OC=C(C)C,-9.4
C=C(OC=C(C)C)OCC>>CCOC(=O)CC=C(C)C,-34.1
C=C(OC=C(C)C)OCC>>C#COCC.CC(C)C=O,36.1
CC#CSN(C)CCC>>CC/C=N/C.CC=C=S,-1.8
CC#CSN(C)CCC>>C=NCCC.CC=C=S,1.7
CC#CSN(C)CCC>>C=C=C=S.CCCNC,19.3
N#CC/C(O)=C1/CN1>>CN=C=C(O)CC#N,-6.9
C[C@H]1C[C@@]1(C)C(S)=C=O>>C[C@H]1C[C@@]1(C)[C@H]1SC1=O,-3.4
C[C@H]1C[C@@]1(C)C(S)=C=O>>C[C@@]12C[C@@H]1CC(=O)[C@H]2S,-21.3